Calculated relative energies of isomers, kcal/mol (gas phase, no zero-point energy; best shapes found; ±0.6 kcal/mol)

isomer,energy
C/C(O)=C1\SCCC1C,0.0
CCC(C)C(=S)C(C)=O,6.1
C=C(O)C(=S)C(C)CC,10.7

isomer,energy
CC(C)C(=O)C(=N)N,0.0
C=C(C)C(O)C(=N)N,14.5
CC1(C)OC1C(=N)N,20.2
CC1(C)OC1=C(N)N,43.0